Calculated reactions, lowest barriers found (gas phase, electronic energies; products apart; ±0.019 eV)

C[SiH](C=O)CN

| product | reaction energy (eV) | barrier (eV) |
|---|---|---|
| C[Si@@H]1CN[C@@H]1O | +0.34 | 1.96 |
| C[SiH2]CN.[C-]#[O+] | -0.03 | 2.08 |
| C/[Si](=C/O)CN | +1.06 | 2.85 |
| C[Si](C)(N)C=O | -1.55 | 3.11 |